Calculated reactions, lowest barriers found (gas phase, no zero-point energy; relative to the pair in contact; products in contact; closed-shell steps only; ±0.04 eV)

Reactions of C[S-].N=C=NCc1ccc(N)cc1
1. CS.[N-]=C=NCc1ccc(N)cc1; activation energy 0.06 eV, ΔE -0.17 eV  (hydrogen transfer between molecules)

Reactions of C[C+](C)C.N=C=NCC1CC1
1. CC(C)(C)CCC1CN1C#[NH+]; activation energy 0.10 eV, ΔE -1.26 eV

Reactions of C#CCC1=CC(=O)NC1=O.O=[N+]=O
1. C#C/C=C1/C=C(O[N+](=O)[O-])[NH2+]C1=O; activation energy 3.82 eV, ΔE 0.57 eV  (addition)

Reactions of CC(=O)[O-].CC(C)C1=CC(=O)NC1=O
1. CC(=O)O.CC(C)C1=CC([O-])=NC1=O; activation energy 0.03 eV, ΔE -0.02 eV  (hydrogen transfer between molecules)
2. CC(=O)OC1(C(C)C)C=C([O-])NC1=O; activation energy 0.77 eV, ΔE 0.67 eV  (addition)
3. CC(=O)O.CC(C)=C1C=C([O-])NC1=O; activation energy 0.89 eV, ΔE 0.54 eV  (hydrogen transfer between molecules)
4. CC(=O)OC1C(=O)NC([O-])=C1C(C)C; activation energy 0.90 eV, ΔE 0.65 eV  (addition)
5. C/C=C1\C=C([O-])NC1=O.COC(C)=O; activation energy 3.73 eV, ΔE 1.02 eV  (substitution at carbon)